Calculated reaction energies (electronic energies, gas phase; products apart, ions in contact; from a machine-learned potential)

CC[C:1]1=C(/C(C)=N\[CH2:2][Cl:3])S1 → CC[C:1]1([Cl:3])S/C1=C(\C)N=[CH2:2] ([1,5] shift of a group): broken C2-Cl3; formed C1-Cl3; ΔE -15.0 ± 0.7 kcal/mol

CC[CH2:1][P:2]1OC[C@H](C)C[C@@H:3]1[Cl:4] → CC[CH2:1][C@@H:3]1C[C@@H](C)CO[P:2]1[Cl:4] (rearrangement): broken C1-P2, C3-Cl4; formed C1-C3, P2-Cl4; ΔE -22.0 ± 0.8 kcal/mol

CCCP1[C@@H](Cl)C[C@@H:3](C)[CH2:2][O:1]1 → CCCP(C(Cl)C[C:3](C)=[CH2:2])[OH:1] (rearrangement): broken O1-C2, C3-H4; formed O1-H4; ΔE 7.6 ± 0.8 kcal/mol

CCC[P:1]1[C@@H](Cl)C[C@@H](C)[CH2:3][O:2]1 → CCC[PH:1][C@@H](Cl)C[C@@H](C)[CH:3]=[O:2] (rearrangement): broken P1-O2, C3-H4; formed P1-H4; ΔE 21.2 ± 0.8 kcal/mol

C[C@H]1COP([CH2:3][CH2:2][CH3:1])[C@@H](Cl)C1 → C[C@H]1COP([CH3:3])[C@@H](Cl)C1.[CH2:1]=[CH2:2] (loss of ethylene): broken C1-H4, C2-C3; formed C3-H4; ΔE 24.2 ± 0.8 kcal/mol

C/[O+]=[CH:2]/[CH:1](C)C → CO[CH2:2][C+:1](C)C ([1,2] hydrogen shift): broken C1-H3; formed C2-H3; ΔE 18.1 ± 0.2 kcal/mol

C[CH:2]([CH3:1])/[CH:3]=[O+:4]/C → C[C@H:2]1[C@H:3]([CH3:1])[O+:4]1C (rearrangement): broken C1-C2; formed C1-C3, C2-O4; ΔE 14.6 ± 0.2 kcal/mol

C/[O+]=[CH:3]/[CH:2](C)[CH3:1] → CO[CH2:3][CH2:1][CH+:2]C (rearrangement): broken C1-H4, C2-C3; formed C1-C3, C3-H4; ΔE 28.6 ± 0.3 kcal/mol

C/[O+:1]=[CH:2]/[CH:3](C)[CH3:4] → C[O+:1]1[CH2:2][CH2:4][CH:3]1C (rearrangement): broken C2-C3, C4-H5; formed O1-C3, C2-C4, C2-H5; ΔE 9.6 ± 0.2 kcal/mol

CC(C)/[CH:3]=[O+:2]/[CH3:1] → CC(C)[C:3]#[O+:2].[CH4:1] (loss of methane): broken C1-O2, C3-H4; formed C1-H4; ΔE -0.4 ± 0.2 kcal/mol